Isomers, calculated energies in kJ/mol (gas phase, electronic energies; best shapes found; machine-learned potential, ±3 kJ/mol)

C=C1CCCCC1(N)N  0
C=CCCCCC(=N)N  37
C=CCCC(C)=C(N)N  71
C=C1CCC[CH-]C1(N)[NH3+]  309